Calculated relative energies of isomers, kcal/mol (gas phase, no zero-point energy; best shapes found; ±0.5 kcal/mol)

CCOC(Cl)C#N  0.0
C[C@@H]1O[C@H](Cl)C1=N  10.9
C[C@@H]1N[C][C@H](Cl)O1  25.4
CCOC(Cl)=C=N  29.9

---

CCc1cocc1S  0.0
CCC1=COC(=S)C1  2.4
CCC1=CO[C@@H]2S[C@H]12  12.6